Loss of acetone: 5 computed examples (electronic energies, gas phase; products apart; machine-learned potential, ±0.7 kcal/mol)

(barrier, reaction energy; kcal/mol)
C=C(C)OCNF → C=NF.CC(C)=O: 34.1, -4.0
C=C(C)OC(C)(CC)NC → C/C=C(/C)NC.CC(C)=O: 37.9, 3.9
CCC(O)(N=O)C(C)(C)O → CC(C)=O.CC/C(O)=N\O: 28.1, -6.1
C=C(C)OC(C)(CC)NC → CC(C)=O.CC/C(C)=N/C: 26.5, -0.4
C=C(C)OC(C)(CC)NC → C=C(CC)NC.CC(C)=O: 35.0, 2.8